Computed barriers and reaction energies (gas phase, electronic energies; reactants and products apart)

CN/[CH:1]=[CH:2]/CS.ClCS[NH2:3]>>CN[CH:1]([CH2:2]CS)[NH:3]SCCl
broken N3-H4; formed C1-N3, C2-H4
Ea = 34.2 ± 0.7 kcal/mol, ΔE = -16.8 ± 0.7 kcal/mol

CN/[CH:1]=[CH:2]/CS.ClCS[NH2:3]>>CN[CH2:1][CH:2](CS)[NH:3]SCCl
broken N3-H4; formed C1-H4, C2-N3
Ea = 68.3 ± 0.7 kcal/mol, ΔE = -16.6 ± 0.7 kcal/mol

* * *

C1CSN([NH2:3])C1.O=NC(=O)N=[C:2]=[O:1]>>O=NC(=O)/N=[C:2](/[OH:1])[NH:3]N1CCCS1
broken N3-H4; formed O1-H4, C2-N3
Ea = 36.3 ± 2.2 kcal/mol, ΔE = -14.4 ± 0.9 kcal/mol

C1CSN([NH2:3])C1.O=C=N[C:1](=O)[N:2]=O>>O=C=N[C:1](=O)[NH:3]N1CCCS1.O=[NH:2]
broken C1-N2, N3-H4; formed C1-N3, N2-H4
Ea = 40.1 ± 2.2 kcal/mol, ΔE = -8.9 ± 0.9 kcal/mol

NN1C[CH2:5]CS1.O=[C:1]=NC([N:2]=[O:3])=[O:4]>>NN1C[CH:5]([n:2]2c([OH:4])n[c:1](=O)[o:3]2)CS1
broken C5-H6; formed C1-O3, N2-C5, O4-H6
Ea = 59.5 ± 2.2 kcal/mol, ΔE = -42.7 ± 1.0 kcal/mol